[1,3] hydrogen shift: 25 computed examples (electronic energies, gas phase; closed-shell steps only)

barrier, reaction energy in kJ/mol
C=CN(C)CC(C)(S)N=O | C=CN(C)CC(C)([S-])[NH+]=O | 107 ± 3 | +44 ± 3
C[C@@]1(C#CP)C[C@@]1(N)O | C[C@@]1(C#CP)C[C@@]1([NH3+])[O-] | 172 ± 3 | +116 ± 3
C/C=C\SC=C=C(S)CC | C/C=C\S/C=C\C(=S)CC | 173 ± 3 | -83 ± 3
COC(=C=C(N)NN)C(C)C | CO/C(=C/C(N)=N/N)C(C)C | 177 ± 3 | -115 ± 3
O=NCCNCS | [O-]NC/C=[NH+]/CS | 179 ± 2 | +119 ± 9
C/C(Cl)=C/C(=O)P | C/C(Cl)=C/C(O)=P | 184 ± 2 | +16 ± 2
CC(=O)N/C=C/P | C/C(O)=N\C=C\P | 186 ± 2 | +45 ± 2
CNC(=S)C(C)=N | C/N=C(/S)C(C)=N | 191 ± 2 | +85 ± 2
COC#CC(C)(S)Cl | C[O+]=C=CC(C)([S-])Cl | 193 ± 3 | +161 ± 9
C/C=C(/N)NCCC | CCC/N=C(\N)CC | 232 ± 2 | -44 ± 2
C=C1C=C(N)NC1 | C=C1C=C([NH-])[NH2+]C1 | 238 ± 2 | +134 ± 2
P/C=C/S | PCC=S | 242 ± 1 | -6 ± 1
COC/C=C/P | COCCC=P | 252 ± 2 | -7 ± 2
C/C=C/P | CCC=P | 253 ± 1 | -2 ± 1
CS(=O)(=O)/C=C/P | C=S(=O)(O)/C=C/P | 261 ± 2 | +194 ± 2
O=C[C@@H]1NC(=O)[C@@H]1Br | O=C[C@@H]1N=C(O)[C@@H]1Br | 272 ± 2 | +62 ± 2
CC(=O)/C(Cl)=C(/C)N | CC(=N)C(Cl)C(C)=O | 274 ± 2 | +45 ± 2
O=C1COC(O)=C1CO | O=C1COC(=O)C1CO | 279 ± 2 | -26 ± 2
CC(=O)/C(Cl)=C(/C)N | C=C(O)/C(Cl)=C(/C)N | 282 ± 2 | +82 ± 2
CC(=O)/C=C\P | C=C(O)/C=C\P | 285 ± 2 | +51 ± 2
C#CCC(=O)CON=C | C#CC/C(O)=C\ON=C | 287 ± 3 | +42 ± 3
C=C(O)C(Br)=C=CC | C=C/C=C(/Br)C(=C)O | 296 ± 2 | -50 ± 2
O=C(O)/C=C\P | O=C(O)CC=P | 303 ± 2 | +7 ± 2
O=C(O)C/C=C/P | OC(O)=C/C=C/P | 311 ± 2 | +86 ± 2
CCN=C=NC(=N)CF | CCN=C=N/C(N)=C\F | 365 ± 3 | +45 ± 3